Computed reactions, easiest found (electronic energies, gas phase; products apart; machine-learned potential)

Reactions of CC(C)(SC#N)C1=NCC=C1

| product | barrier (kJ/mol) | reaction energy (kJ/mol) |
|---|---|---|
| CC(C)(SC#N)C1=CCC=N1 | 122 ± 3 | +6 ± 3 |
| CC(C)(SC#N)c1ccc[nH]1 | 151 ± 3 | -59 ± 3 |
| CC(C)=C1C=CCN1N=C=S | 195 ± 3 | +143 ± 3 |
| CC1(C)SC2=NC3C=C1N2C3 | 262 ± 3 | +217 ± 3 |

---

Reactions of CC(C)C(=N)C#CN=O

| product | barrier (kJ/mol) | reaction energy (kJ/mol) |
|---|---|---|
| C[C@@H]1C[C@@H](C#[N+][O-])C1=N | 165 ± 3 | -110 ± 3 |
| C=CC.N=C=C=CN=O | 231 ± 3 | +107 ± 9 |
| CC1(C)C(=N)C1=C=NO | 258 ± 9 | +12 ± 3 |
| CC1CC(N=O)=C=C1N | 440 ± 3 | +7 ± 9 |